Loss of formaldehyde, calculated (gas phase, no zero-point energy; products apart; closed-shell steps only; machine-learned potential, ±0.6 kcal/mol)

(barrier, reaction energy; kcal/mol)
OCC1CNC(=S)C1=S | C=O.S=C1NCC=C1S | 36.9 | +14.3
C/C=C(\O)SOCCl | C=O.CC(Cl)C(O)=S | 38.7 | -8.0
N/C(Cl)=C/C#CCCO | C=C=C/C=C(/N)Cl.C=O | 48.7 | +25.7
COC1C=NC=CS1 | C1=CSC=CN1.C=O | 56.6 | +16.2
C[BH2-][O+](C)COCC | C=O.C[BH2-][O+](C)CC | 76.7 | +13.4
OCCc1nccc(CO)n1 | C=O.Cc1nccc(CO)n1 | 93.2 | +19.2